Loss of ethylene, calculated barrier (gas phase, electronic energies; closed-shell steps only; ±2 kJ/mol)

barrier in kJ/mol
CCOC(=O)ONO>>C=C.O=C(O)ONO  213
C=C(OC)P(O)CC>>C=C.CO/C(C)=P\O  225
C=C=C(CC)C(CC)C(=O)S>>C=C.CC#CC(CC)C(=O)S  241
CCC(O)/C=C(/F)Cl>>C=C.O/C=C/C(F)Cl  263
C=CC(Cl)(ON)OCC>>C=C.C=CC(O)(Cl)ON  302
C[C@H]1C[Si@]1(C)C(C)(C)SN>>C=C.C=[Si](C)C(C)(C)SN  342